Calculated relative energies of isomers, kJ/mol (gas phase, electronic energies; best shapes found; machine-learned potential)

isomer,energy
C[C@@H]1[C@H]2CS[C@]1(C)C2=O,0
C/C=C/CSC(C)=C=O,58 ± 3
C/C=C(\C)SCC=C=O,63 ± 3

isomer,energy
COSC(N)(Cl)C=O,0
COSC(O)C(=N)Cl,8 ± 2
COS/C(O)=C(\N)Cl,27 ± 2

isomer,energy
C=C(F)SN=O,0
O=NC1(F)CS1,12 ± 2
O=NC(=S)CF,31 ± 9

isomer,energy
C=C(C=S)/C=C/N(N)CC,0
CCN(N)C=C=C(C)C=S,45 ± 3
CCN([NH3+])C#C/C(C)=C\[S-],293 ± 3

isomer,energy
O=C=CCSC(=O)C=S,0
C=CC1(O)OC(=S)C1=S,56 ± 3
OC1=CCSC(=C=S)O1,65 ± 3
O=C=CCSC(O)=C=S,102 ± 3
[O-]/C(O)=C\C[S+]=C=C=S,129 ± 9

isomer,energy
CC1(C(=O)F)SCCC1=O,0
C[C@@]1(C(=O)F)SC=C[C@H]1O,52 ± 3
C[C@@]1(C(=O)F)SC[C@H]2O[C@H]21,98 ± 3
CC1=C(F)OC(C=O)CS1,147 ± 3
C/C(=C(/O)F)[C@@H]1O[C@@H]1C=S,265 ± 3
C[C@@]1(C(=O)F)[S+]=CC[C@H]1[O-],273 ± 3

isomer,energy
C=C=C1N=C(C)C1=C=O,0
C#CC1=NC(C)C1=C=O,3 ± 3
C#CC(=C=C=O)/N=C/C,18 ± 3
C#CC1=C(C=O)C(C)=N1,90 ± 3
C#CC1=C(C(C)=O)C=N1,100 ± 3
CC1C#COC=C=C=N1,165 ± 3

isomer,energy
CC/C(C)=[O+]\[SiH](C)[S-],0
CCC1(C)OC[SiH2]S1,73 ± 2
CC1(C)CS[SiH2]CO1,79 ± 2
C[C@@H]1OC[SiH2]S[C@H]1C,83 ± 2
C/C=C(\C)S[SiH2]CO,127 ± 2
C=C(CC)OC[SiH2]S,131 ± 2
C=C(CC)S[SiH2]CO,137 ± 2
CC1(S)CC[SiH2]CO1,142 ± 2

isomer,energy
C/C=C(/C)C1=COCC=C1,0
C=C/C=C(C=O)/C(C)=C\C,5 ± 2
C/C=C(/C)C1=CC[C@@H]2O[C@H]12,31 ± 2

isomer,energy
NCC1=NCC(=O)CO1,0
NCC1=NC=C(O)CO1,27 ± 3
N/C=C1/NCC(=O)CO1,50 ± 3
NC/C=N/CC(=O)C=O,71 ± 3
O=C1CNC2(CN2)OC1,106 ± 3
C=N/C(=C\N)OCC=O,117 ± 3
NC=C=NCC(=O)CO,130 ± 3